Calculated reaction path (gas phase, no zero-point energy; ±0.6 kcal/mol)

FC(F)(F)C1C=CC=C1 → FC(F)(F)C1=CC=CC1 ([1,5] hydrogen shift)

Reactant (Å):
C 0.250 -0.132 1.264
C -0.548 -1.213 1.235
C -0.791 -1.600 -0.159
C -0.146 -0.753 -0.978
C 0.605 0.250 -0.146
C 0.258 1.682 -0.475
F -1.030 1.957 -0.270
F 0.527 1.965 -1.757
F 0.971 2.534 0.274
H 0.600 0.400 2.134
H -0.954 -1.722 2.094
H -1.400 -2.437 -0.467
H -0.130 -0.765 -2.055
H 1.683 0.160 -0.311

Transition state (Å), 30.2 kcal/mol above it:
C 0.445 0.757 0.801
C 1.038 1.536 -0.202
C 0.751 0.964 -1.444
C -0.020 -0.187 -1.274
C -0.228 -0.364 0.103
C -1.184 -1.292 0.761
F -2.410 -0.764 0.844
F -1.297 -2.443 0.095
F -0.799 -1.580 2.013
H 0.348 0.958 1.855
H 1.650 2.406 -0.025
H 1.124 1.320 -2.391
H -0.356 -0.864 -2.039
H 0.943 -0.444 0.686

Product (Å), at -1.1 kcal/mol:
C 0.408 0.705 0.821
C 1.127 1.447 -0.264
C 0.868 0.875 -1.454
C -0.025 -0.266 -1.254
C -0.299 -0.371 0.059
C -1.154 -1.396 0.701
F -2.167 -0.842 1.386
F -1.689 -2.238 -0.187
F -0.463 -2.136 1.585
H -0.293 1.348 1.361
H 1.752 2.308 -0.089
H 1.246 1.193 -2.413
H -0.401 -0.914 -2.030
H 1.096 0.290 1.562

Bond lengths, start to saddle to product (Å; atoms in order): C5-H14 1.09, 1.31, 2.16; C1-H14 2.15, 1.31, 1.09


NC(=O)n1ccnn1 → [N-]=[N+]=C/C=N/C(N)=O (ring opening)

Reactant (Å):
C 1.516 1.539 -0.355
C 1.386 0.208 -0.083
N 0.046 0.017 -0.028
N -0.615 1.175 -0.255
N 0.270 2.095 -0.453
C -0.636 -1.212 0.232
N -1.969 -1.069 0.211
O -0.008 -2.220 0.432
H 2.403 2.130 -0.487
H 2.076 -0.599 0.073
H -2.377 -0.167 0.047
H -2.531 -1.876 0.402

Transition state (Å), 28.4 kcal/mol above it:
C 1.487 1.629 -0.377
C 1.122 0.300 -0.100
N -0.143 0.018 -0.025
N -0.764 2.086 -0.440
N 0.358 2.348 -0.508
C -0.518 -1.318 0.254
N -1.864 -1.441 0.296
O 0.257 -2.235 0.431
H 2.453 2.075 -0.481
H 1.878 -0.462 0.046
H -2.446 -0.641 0.146
H -2.260 -2.339 0.491

Product (Å), at 19.8 kcal/mol:
C 1.206 1.722 -0.393
C 0.913 0.358 -0.108
N -0.293 -0.077 -0.004
N -0.715 3.203 -0.674
N 0.189 2.545 -0.549
C -0.366 -1.470 0.284
N -1.656 -1.865 0.376
O 0.582 -2.218 0.429
H 2.186 2.151 -0.493
H 1.763 -0.312 0.020
H -2.387 -1.193 0.260
H -1.859 -2.822 0.588

Bond lengths, start to saddle to product (Å; atoms in order): N3-N4 1.35, 2.20, 3.37


C=NC1=CCC1(F)CN → C=C/C(N=C)=C(/F)CN (ring opening)

Reactant (Å):
C -1.434 -2.398 -0.106
N -0.605 -2.111 -1.035
C 0.271 -1.060 -0.788
C 1.350 -0.617 -1.454
C 1.655 0.482 -0.455
C 0.343 0.044 0.253
F 0.544 -0.403 1.560
C -0.782 1.060 0.281
N -0.557 2.192 1.166
H -2.134 -3.207 -0.271
H -1.463 -1.878 0.851
H 1.820 -0.919 -2.377
H 2.533 0.307 0.164
H 1.666 1.503 -0.838
H -0.942 1.420 -0.735
H -1.701 0.560 0.591
H -0.343 1.857 2.096
H 0.246 2.726 0.859

Transition state (Å), 34.3 kcal/mol above it:
C -0.731 -2.950 0.225
N -0.441 -2.222 -0.781
C 0.145 -0.971 -0.626
C 1.070 -0.381 -1.458
C 1.720 0.604 -0.677
C -0.099 0.031 0.364
F -0.328 -0.400 1.643
C -0.916 1.277 0.119
N -0.591 2.429 0.938
H -1.227 -3.895 0.038
H -0.500 -2.681 1.253
H 1.195 -0.550 -2.519
H 2.208 0.309 0.238
H 2.085 1.530 -1.113
H -0.835 1.537 -0.932
H -1.959 1.014 0.319
H -0.713 2.207 1.917
H 0.384 2.672 0.813

Product (Å), at -0.8 kcal/mol:
C 0.163 -2.891 0.389
N -0.120 -2.211 -0.646
C -0.059 -0.801 -0.567
C 0.772 -0.194 -1.613
C 1.598 0.843 -1.451
C -0.809 -0.099 0.298
F -1.541 -0.775 1.219
C -1.052 1.369 0.377
N -0.498 2.027 1.561
H 0.092 -3.971 0.331
H 0.482 -2.443 1.330
H 0.725 -0.701 -2.570
H 1.721 1.331 -0.494
H 2.178 1.219 -2.278
H -0.659 1.847 -0.514
H -2.132 1.526 0.389
H -0.893 1.615 2.396
H 0.500 1.869 1.607

Changing bonds at start, saddle and product (Å; atoms numbered as listed): C5-C6 1.55, 2.17, 3.12